Calculated reactions, lowest barriers found (gas phase, no zero-point energy; products apart; closed-shell steps only; machine-learned potential, ±3 kJ/mol)

product, reaction energy, barrier (kJ/mol)

From COP(=O)(CCCO)OC
COP1(O)(OC)CCCO1	52	127
COP(O)(=CCCO)OC	164	278  ([1,3] hydrogen shift)
COP1(O)(CCCO)CO1	208	294
C=CCP(=O)(OC)OC.O	56	298  (loss of water)
COP1(O)(OC)CCC1O	183	323
C=CO.C=P(O)(OC)OC	259	362
C=O.CCP(=O)(OC)OC	81	416  (loss of formaldehyde)
COP(=O)(CC(C)O)OC	-26	490


From COP(=O)(Cc1ccncc1)OC
COP(O)(=Cc1ccncc1)OC	146	256  ([1,3] hydrogen shift)
COP1(=O)CC2=CC(CO1)N=CC2	172	365


From COP(C)(=O)OCCC#N
C=CC#N.COP(C)(=O)O	58	183
C=P(O)(OC)OCCC#N	180	280  ([1,3] hydrogen shift)
COP(C)(=O)OCC=C=N	115	393


From C=CCCOP(C)(=O)OC
COP12(C)OCCC1CO2	120	222
C=CCCOP(=C)(O)OC	175	277  ([1,3] hydrogen shift)
C=CC=C.COP(C)(=O)O	40	286  (loss of butadiene)